Calculated start, saddle point and product (electronic energies, gas phase; ±0.03 eV)

C/C=C(\S)C(C)C#N → CCC(=S)C(C)C#N

17
reactant, positions in Å
C -2.54 -0.18 1.00
C -1.17 0.36 0.78
C -0.29 -0.06 -0.13
S -0.64 -1.44 -1.17
C 1.09 0.56 -0.22
C 2.20 -0.39 0.27
C 1.38 1.00 -1.59
N 1.60 1.30 -2.68
H -2.57 -0.83 1.88
H -2.88 -0.75 0.14
H -3.24 0.63 1.18
H -0.85 1.17 1.44
H -0.01 -0.97 -2.26
H 1.09 1.45 0.41
H 3.17 0.10 0.21
H 2.22 -1.29 -0.35
H 2.00 -0.68 1.30

17
transition state, 2.30 eV above the reactant
C -2.52 -0.25 0.74
C -1.20 0.40 0.55
C -0.21 -0.19 -0.30
S -0.39 -1.73 -1.07
C 1.17 0.47 -0.27
C 2.17 -0.41 0.48
C 1.65 0.76 -1.63
N 2.03 1.03 -2.68
H -2.40 -1.11 1.41
H -2.86 -0.68 -0.20
H -3.26 0.43 1.14
H -1.00 1.38 0.95
H -0.90 0.28 -1.12
H 1.09 1.43 0.24
H 3.13 0.09 0.55
H 2.29 -1.35 -0.04
H 1.80 -0.61 1.48

17
product, 0.02 eV relative to the reactant
C -2.61 -0.26 0.35
C -1.27 0.44 0.29
C -0.11 -0.39 -0.18
S -0.19 -1.95 -0.60
C 1.22 0.38 -0.22
C 2.34 -0.34 0.53
C 1.59 0.63 -1.61
N 1.89 0.83 -2.71
H -2.57 -1.13 1.00
H -2.91 -0.61 -0.64
H -3.37 0.42 0.72
H -1.00 0.84 1.27
H -1.32 1.31 -0.37
H 1.05 1.36 0.24
H 3.26 0.24 0.48
H 2.51 -1.32 0.08
H 2.06 -0.48 1.57

Bond lengths, start to saddle to product (Å; atoms in order): S4–H13 1.34, 2.08, 3.46; C2–H13 3.52, 1.70, 1.10


C=CC1=NSC(=C=S)C1 → C=Cc1cc([C]S)sn1 ([1,4] hydrogen shift)

14
reactant, positions in Å
C 0.99 -1.46 1.76
C -0.06 -0.64 1.83
C -0.52 0.17 0.71
N -1.54 0.94 0.85
S -1.94 1.79 -0.53
C -0.63 1.08 -1.50
C -0.42 1.34 -2.77
S -0.17 1.66 -4.27
C 0.17 0.14 -0.64
H 1.57 -1.58 0.86
H 1.30 -2.04 2.62
H -0.63 -0.53 2.74
H 1.21 0.46 -0.54
H 0.18 -0.88 -1.04

14
transition state, 2.16 eV above the reactant
C 1.03 -1.62 1.45
C -0.05 -0.86 1.65
C -0.52 0.15 0.71
N -1.64 0.78 0.98
S -1.97 1.93 -0.17
C -0.58 1.61 -1.12
C -0.37 1.92 -2.45
S -0.03 0.63 -3.35
C 0.14 0.52 -0.53
H 1.63 -1.54 0.55
H 1.34 -2.35 2.18
H -0.64 -0.97 2.55
H 1.22 0.45 -0.59
H -0.03 -0.20 -1.81

14
product, 0.91 eV relative to the reactant
C 1.10 -1.41 1.81
C -0.02 -0.69 1.90
C -0.52 0.19 0.84
N -1.61 0.92 1.10
S -1.96 1.87 -0.18
C -0.71 1.27 -1.19
C -0.54 1.80 -2.51
S 0.09 0.85 -3.67
C 0.01 0.34 -0.46
H 1.73 -1.39 0.94
H 1.41 -2.04 2.63
H -0.63 -0.72 2.79
H 0.89 -0.16 -0.83
H 0.29 -0.39 -3.11

Bond lengths, start to saddle to product (Å; atoms in order): C9–H14 1.09, 1.48, 2.77; S8–H14 4.12, 1.75, 1.37